[R]C(C)Br with acetate (substitution at carbon): computed barriers against R (gas phase, electronic energies; relative to the pair in contact; products in contact; lowest routes found; machine-learned potential, ±0.04 eV)

R = methoxycarbonyl: CC(=O)[O-].COC(=O)C(C)Br → COC(=O)C(C)OC(C)=O.[Br-]

barrier, reaction energy (eV)
methoxycarbonyl: 0.51, -0.63
H: 0.51, -0.75
4-chlorophenyl: 0.58, -0.65
carboxy: 0.60, -0.83
4-fluorophenyl: 0.61, -0.66
propynyl: 0.64, -0.69
cyclopropyl: 0.65, -0.59